Easiest computed reactions found for OCCCl, by partner (gas phase, electronic energies; relative to separate molecules; products apart, ions in contact; closed-shell steps only; machine-learned potential, ±0.5 kcal/mol)

| partner | products | barrier (kcal/mol) | reaction energy (kcal/mol) |
|---|---|---|---|
| methylenetrimethylphosphorane | CP(C)(C)(C)OCCCl | -2 | -22 |
| methylborane | CBC(O)CCl.[H][H] | 24 | 4 |
| formic acid | OC(O)OCCCl | 38 | 0 |
| acetic acid | CC(O)(O)OCCCl | 40 | 2 |
| methyl vinyl ether | COC(C)OCCCl | 43 | -19 |
| vinyl alcohol | CC(O)OCCCl | 46 | -22 |
| 1-methoxybutadiene | C/C=C\C(OC)OCCCl | 47 | -14 |
| cyclopentadiene | ClCCOC1C=CCC1 | 51 | -11 |
| hydrazine | N[NH2+]CCO.[Cl-] | 53 | -9 |
| hydrogen chloride | ClCCCl.O | 56 | -5 |